Lowest calculated barriers found (gas phase, electronic energies; reactants and products apart)

CC1=CC(Br)O1.CCC1[SH+][BH-]1C
* CCC1[BH-](C)[S+]1C1(C)CC(Br)O1, reaction energy -120 ± 4 kJ/mol, Ea = 129 ± 4 kJ/mol

---

CP1CS[C@]2(C)C[C@]12C=S
* C=C1C/C(=C/S)P(C)CS1, reaction energy -11 ± 3 kJ/mol, Ea = 171 ± 3 kJ/mol
* CP1CSC(C)(C)C1=C=S, reaction energy -28 ± 3 kJ/mol, Ea = 221 ± 9 kJ/mol
* C=C1CC1(C=S)P(C)CS, reaction energy 145 ± 3 kJ/mol, Ea = 354 ± 3 kJ/mol

---

C#CO/C(=C\N)C(C)S
* CC1SC[C]O/C1=C\N, reaction energy 13 ± 3 kJ/mol, Ea = 166 ± 9 kJ/mol
* C=C=O.CC(S)=C=CN, reaction energy -22 ± 3 kJ/mol, Ea = 180 ± 3 kJ/mol
* C=C1O/C(=C\N)C(C)S1, reaction energy -194 ± 3 kJ/mol, Ea = 193 ± 3 kJ/mol
* C#CO/C(C=N)=C/C.S, reaction energy 84 ± 3 kJ/mol, Ea = 220 ± 3 kJ/mol
* C#CO[C@]1(CN)S[C@H]1C, reaction energy -2 ± 3 kJ/mol, Ea = 228 ± 3 kJ/mol

---

C[C@H](Br)[C@@H](O)S
* CC(Br)C=S.O, reaction energy 55 ± 2 kJ/mol, Ea = 161 ± 2 kJ/mol
* CC(Br)C=O.S, reaction energy 52 ± 2 kJ/mol, Ea = 207 ± 2 kJ/mol
* CCBr.OC=S, reaction energy 46 ± 2 kJ/mol, Ea = 319 ± 2 kJ/mol